Calculated reactions, lowest barriers found (gas phase, electronic energies; reactants and products apart; from a machine-learned potential)

C[C@H](C=N)[C@@H](CF)[C@@](C)(N)Cl

| product | barrier (kcal/mol) | reaction energy (kcal/mol) | kind |
|---|---|---|---|
| CC(=N)[C@H](CF)[C@H](C)C=N.Cl | 20.4 ± 0.8 | 12.6 ± 0.8 | loss of hydrogen chloride |
| C[C@@H]1[C@@H](N)N[C@@](C)(Cl)[C@@H]1CF | 49.8 ± 0.8 | -15.2 ± 0.8 |  |
| C/C=C\N.CC(N)(Cl)/C=C/F | 56.4 ± 0.8 | 27.7 ± 0.8 |  |
| C=C([C@H](C)C=N)[C@@](C)(N)Cl.F | 61.6 ± 0.8 | 9.6 ± 0.8 | loss of hydrogen fluoride |
| C=C(N)[C@H](CF)[C@H](C)C=N.Cl | 74.5 ± 0.8 | 15.5 ± 0.8 | loss of hydrogen chloride |
| CC[C@@H](CF)[C@](C)(Cl)NC=N | 90.3 ± 0.8 | -2.7 ± 0.8 |  |

---

C=C[C@H](S)[C@@H](Cl)CCC

| product | barrier (kcal/mol) | reaction energy (kcal/mol) | kind |
|---|---|---|---|
| C=CC(S)/C=C/CC.Cl | 53.5 ± 0.6 | 18.5 ± 0.6 | loss of hydrogen chloride |
| C=C/C(S)=C\CCC.Cl | 57.6 ± 0.6 | 14.1 ± 0.6 | loss of hydrogen chloride |
| CCC[C@H](Cl)[C@H]1S[C@H]1C | 57.6 ± 0.6 | -6.4 ± 0.6 |  |
| CCC[C@H](Cl)[C@@H]1CCS1 | 59.1 ± 2.1 | -4.7 ± 0.6 |  |
| CC[C@H]1CC[C@H](S)[C@H]1Cl | 105.6 ± 0.7 | -18.8 ± 0.6 |  |

---

N=CCC=O.O

| product | barrier (kcal/mol) | reaction energy (kcal/mol) | kind |
|---|---|---|---|
| N=CCC(O)O | 36.6 ± 0.4 | -13.7 ± 0.4 | addition |
| NC(O)CC=O | 42.1 ± 0.4 | -16.5 ± 0.4 | addition |
| CC=N.O=CO | 70.3 ± 0.4 | -11.2 ± 0.4 |  |